N#Cc1ccc(C2CO2)cc1 with 8 partners: lowest calculated barriers found (gas phase, no zero-point energy; relative to separate molecules; ±1 kcal/mol)

ozone: N#CC1=C[C@@H]2OOO[C@]2([C@@H]2CO2)C=C1, barrier 17 kcal/mol, ΔE -20 kcal/mol
phosphaethene: N#CC1=C[C@@H]2CP[C@H]1C=C2[C@H]1CO1, barrier 18 kcal/mol, ΔE -8 kcal/mol
vinyl alcohol: N=C(CC=O)c1ccc(C2CO2)cc1, barrier 24 kcal/mol, ΔE -15 kcal/mol
cyclopentadiene: N#CC1=C[C@@H]2C([C@H]3CO3)=C[C@H]1[C@H]1C=CC[C@H]12, barrier 30 kcal/mol, ΔE -1 kcal/mol
furan: N#C[C@]12C=C[C@]([C@@H]3CO3)(C=C1)[C@@H]1OC=C[C@@H]12, barrier 41 kcal/mol, ΔE +17 kcal/mol
imidazole: N#C[C@]12C=C[C@]([C@@H]3CO3)(C=C1)[C@@H]1NC=N[C@@H]12, barrier 41 kcal/mol, ΔE +20 kcal/mol
hydrogen cyanide: N#CC1=C[C@@H]2N=C[C@H]1C=C2[C@@H]1CO1, barrier 45 kcal/mol, ΔE +23 kcal/mol
methanethiol: CSC(=N)c1ccc(C2CO2)cc1, barrier 49 kcal/mol, ΔE -11 kcal/mol